Isomers, calculated energies in kcal/mol (electronic energies, gas phase; best shapes found)

isomer,energy
C/C(=C\CF)C(=C=C=S)PO,0.0
CC(=C\CF)/C(C#CS)=P\O,0.9 ± 0.8
C/C(CCF)=C(\C#C[S-])P=[OH+],12.5 ± 2.1

isomer,energy
O=CCF,0.0
O/C=C/F,10.3 ± 0.3
FC1CO1,15.5 ± 0.3

isomer,energy
CC(=O)C(=O)Cc1ccc(N)cc1,0.0
CC(=O)C(=O)CC1=CCC(=N)C=C1,27.6 ± 0.9
CC1(O)O/C1=C/c1ccc(N)cc1,32.1 ± 0.9
C[C@@]12O[C@H]3C=C(N)[C@@H]1C=C3CC2=O,72.0 ± 0.9

isomer,energy
FC(F)C1CCCC1,0.0
CCC/C=C/C(F)F,16.3 ± 0.6
CCC[C@H]1[C@H](F)[C@@H]1F,38.8 ± 0.6